Loss of nitrogen, calculated barrier and reaction energy (gas phase, no zero-point energy; products apart; ±0.6 kcal/mol)

barrier, reaction energy in kcal/mol
- [N-]=[N+]=NC(=O)/C=C/CN → N#N.NC/C=C/N=C=O: 30.7, -52.6
- [N-]=[N+]=NC(=O)/C=C/[N+](=O)[O-] → N#N.O=C=N/C=C/[N+](=O)[O-]: 30.4, -55.9
- CC(/N=N\C#N)=N/C(=O)O → N#N.[C-]#[N+]/C(C)=N\C(=O)O: 37.9, -51.1
- C=CC(=O)N=[N+]=[N-] → C=CN=C=O.N#N: 31.9, -54.3
- [N-]=[N+]=C/C=C/C(F)(F)F → FC(F)(F)C1C=C1.N#N: 33.7, -12.3
- [N-]=[N+]=NC(=O)/C=C\Cl → N#N.O=C=N/C=C\Cl: 28.9, -57.3